Ring closure (ring of 4), calculated barrier and reaction energy (gas phase, no zero-point energy; closed-shell steps only; machine-learned potential, ±0.6 kcal/mol)

(barrier, reaction energy; kcal/mol)
C=C(/C=C\C)/N=C\F>>CC1C=C(/N=C\F)C1  44.9  4.9
C=C=C1CCC(C)SC1=C=O>>C=C1C(=O)C2=C1CCC(C)S2  22.7  -19.2
CCC(C)/C(N=O)=C(/C)Cl>>CC[C@H](C)C1=NO[C@@]1(C)Cl  30.1  -6.4
CC(=O)/C(F)=C/C#N>>CC1=C(F)C(C#N)O1  61.5  35.8
CCNC(=N)C#CCl>>CC[NH+]1C([NH-])=C=C1Cl  56.5  45.3
Nc1nc(=O)[nH]cc1[N+](=O)[O-]>>NC1=NC(=O)NC2O[N+]([O-])=C12  43.0  40.1
C=C(C)/C(C=S)=C/F>>CC1=C(C=S)C(F)C1  32.8  2.2
CS/C=C(\C)C(=O)SCF>>CSC1OC(SCF)=C1C  49.7  34.4
C=NC1=CCNN1>>C1N=C2NNCC12  39.5  12.8
C=C1SC(C)SC=C1Br>>C[C@H]1SC2=C(Br)[C@@H](C2)S1  67.2  45.6
C=C=C/C(=C/CS)C(C)O>>C=C1C=C([C@H](C)O)[C@H]1CS  35.6  -7.7
C=C(/C=C\C)/N=C\F>>C/C=C\C1=NC(F)C1  46.1  2.5